Calculated reactions (gas phase, electronic energies; relative to separate molecules)

From N#CCCCl.O=C(Br)CP
1. N=C(CCCl)O/C(Br)=C\P; Ea = 168 ± 3 kJ/mol  (addition)
2. OC(Br)(CP)N=C=CCCl; Ea = 194 ± 3 kJ/mol  (addition)
3. N=C(CCCl)PCC(=O)Br; Ea = 212 ± 3 kJ/mol  (addition)


From CCC(OC)(O[SiH3])N(C)NC
1. CCC1(OC)O[SiH2]N(C)N1C.[H][H]; Ea = 177 ± 3 kJ/mol  (loss of hydrogen)
2. C/C=C(/O[SiH3])N(C)NC.CO; Ea = 262 ± 3 kJ/mol  (loss of methanol)
3. C/C=C(/OC)O[SiH3].CNNC; Ea = 351 ± 3 kJ/mol


From C/C(=C/N)OC(C)C(=O)Cl
1. C/C=C(/Cl)OC(N)C(C)=O; Ea = 140 ± 9 kJ/mol  ([3,3] sigmatropic shift)
2. C=CC(=O)Cl.CC(=O)CN; Ea = 156 ± 3 kJ/mol
3. CC(=C=O)O/C(C)=C\N.Cl; Ea = 211 ± 3 kJ/mol  (loss of hydrogen chloride)
4. C=C1O[C@H](C)[C@H](Cl)O[C@@H]1N; Ea = 236 ± 3 kJ/mol
5. C=C=CN.CC(O)C(=O)Cl; Ea = 329 ± 3 kJ/mol


From O=c1ccnno1
1. N#[N+]/C=C\C(=O)[O-]; Ea = 51 ± 2 kJ/mol  (ring opening)
2. O=C=C/C=N\N=O; Ea = 138 ± 2 kJ/mol  (ring opening)
3. O=Cc1cnno1; Ea = 364 ± 2 kJ/mol


From C/C=C1\CC1=N.C=COCCCl
1. C=C[C@]1([C@@H](C)OCCCl)CC1=N; Ea = 135 ± 4 kJ/mol  (addition)


From C[C@H]1O[C@H](Cl)CC[C@@]1(N)F
1. C[C@H]1OC=CC[C@@]1(N)F.Cl; Ea = 167 ± 3 kJ/mol  (loss of hydrogen chloride)
2. C[C@H]1O[C@H](Cl)CCC1=N.F; Ea = 189 ± 3 kJ/mol  (loss of hydrogen fluoride)
3. C[C@H]1O[C@H](Cl)CC=C1N.F; Ea = 204 ± 3 kJ/mol  (loss of hydrogen fluoride)
4. C=C[C@](N)(F)CC[C@H](O)Cl; Ea = 310 ± 3 kJ/mol
5. C[C@@H](O)[C@](N)(F)C/C=C\Cl; Ea = 364 ± 3 kJ/mol
6. CC1=C(F)CCC(Cl)O1.N; Ea = 370 ± 3 kJ/mol  (loss of ammonia)
7. CC[C@@H](Cl)O[C@H](C)C(=N)F; Ea = 480 ± 3 kJ/mol
8. CCOC(Cl)CCC(=N)F; Ea = 481 ± 3 kJ/mol